Computed reactions, easiest found (electronic energies, gas phase; relative to separate molecules; from a machine-learned potential, ±0.04 eV)

reaction, barrier, reaction energy (eV)
C=CC(=C)OC.C=NCCOC >> COCCN1CC=C(OC)CC1  1.09  -1.41